Easiest reactions found, calculated (gas phase, electronic energies; machine-learned potential)

# C[C@]12C[C@@]1(C)P[C@@H]2N

| product | reaction energy (kcal/mol) | barrier (kcal/mol) | kind |
|---|---|---|---|
| CC(=P)C/C(C)=C/N | -5.6 ± 0.6 | 35.2 ± 0.6 |  |
| C[C@@]1(P)C[C@]1(C)C=N | -0.7 ± 0.6 | 36.9 ± 0.6 |  |
| C=C1C[C@@H](C)P[C@@H]1N | -19.0 ± 0.6 | 61.5 ± 2.1 |  |
| CC1=PC(N)C1(C)C | -11.2 ± 0.6 | 65.0 ± 0.6 |  |
| C[C@@H]1C[C@@]1(C)/P=C/N | -1.0 ± 0.6 | 92.8 ± 0.6 |  |